Computed activation energies (gas phase, no zero-point energy; relative to separate molecules; from a machine-learned potential, ±0.7 kcal/mol)

Reactions of C=CCCC=C.PC1CO1
* C=CCC[C@@H](C)P[C@@H]1CO1, Ea = 43.4 kcal/mol